Lowest calculated barriers found (gas phase, no zero-point energy; reactants and products apart; closed-shell steps only; machine-learned potential, ±3 kJ/mol)

reaction, reaction energy, barrier (kJ/mol)
C/C=N\PSC(C)=O>>C/C=N\POC(C)=S  24  128
C/C=N\PSC(C)=O>>C/C=N\P=S.CC=O  56  183
C/C=N\PSC(C)=O>>C=C(O)SP/N=C\C  72  302
C/C=N\PSC(C)=O>>CC(=O)C/C=N\PS  20  307
C#CCS[SiH2]OC(C)C>>C=C=C.CC(C)O[SiH]=S  23  154
C#CCS[SiH2]OC(C)C>>CC(C)O[SiH]1C=CCS1  -191  236
C#CCS[SiH2]OC(C)C>>C#CCS[SiH2]O.C=CC  74  272
C#CCS[SiH2]OC(C)C>>C#CC=S.CC(C)O[SiH3]  200  292
C#CCS[SiH2]OC(C)C>>C#CCS[SiH3].CC(C)=O  176  331
C#CC(F)SOCC>>C#CC(F)=S.CCO  2  231
C#CC(F)SOCC>>CCOSC=C=CF  0  250
C#CC(F)SOCC>>C#CC(F)SO.C=C  83  265
C#CC(F)SOCC>>FC1[C-]2CCCO[S+]21  50  343
O=N/C(COCF)=C1\CO1>>O=C1CON=C1COCF  -227  62
O=N/C(COCF)=C1\CO1>>FCOCC1=NOC12CO2  -32  102
O=N/C(COCF)=C1\CO1>>C=C(N=O)C1(F)CO1.C=O  37  186
CC(=N)/C(=C\O)CO>>C/C(N)=C(/C=O)CO  -19  28
CC(=N)/C(=C\O)CO>>C.N#C/C(=C\O)CO  59  484
CC(N)C#CCl.N=CCC=C=O>>C[C@@H](N)C1=C(Cl)C(=O)[C@H]1CC=N  -196  112
CC(N)C#CCl.N=CCC=C=O>>CC(C#CCl)NC=N.CC=C=O  -25  342